Calculated reaction energies (electronic energies, gas phase; products apart; from a machine-learned potential, ±0.6 kcal/mol)

C=C(C)C1(CC)CC1=S
  C=C1SCC(C)=C1CC   energy change -39 kcal/mol
  C=C.CC(C)=C1CC1=S   energy change 32 kcal/mol
  C=C(C)/C(=C\C=S)CC   energy change -18 kcal/mol